Calculated start, saddle point and product (gas phase, electronic energies; ±1.4 kJ/mol)

C/[O+]=C(\O)CCCO → C=CC/C(O)=[O+]/C.O (loss of water)

19
reactant, positions in Å
C 0.945 -0.604 0.438
C 0.555 0.789 0.063
O -0.622 1.142 -0.235
O 1.485 1.659 0.069
C 1.148 3.045 -0.264
C 0.227 -1.723 -0.328
C -1.175 -2.033 0.147
O -2.006 -0.888 -0.133
H 2.022 -0.670 0.303
H 0.759 -0.694 1.513
H -1.288 0.346 -0.184
H 0.408 3.407 0.441
H 2.083 3.578 -0.171
H 0.768 3.074 -1.279
H 0.817 -2.629 -0.196
H 0.216 -1.512 -1.397
H -1.573 -2.890 -0.393
H -1.189 -2.242 1.216
H -2.889 -0.994 0.230

19
transition state, 198 kJ/mol above the reactant
C 1.251 -0.714 0.442
C 0.761 0.681 0.106
O -0.332 0.897 -0.375
O 1.657 1.589 0.402
C 1.291 2.959 0.107
C 0.308 -1.773 -0.093
C -0.945 -1.995 0.488
O -2.442 -0.836 -0.888
H 2.245 -0.849 0.023
H 1.356 -0.792 1.524
H -2.197 0.097 -0.848
H 0.441 3.248 0.716
H 2.167 3.542 0.358
H 1.048 3.051 -0.947
H 0.739 -2.623 -0.614
H -0.369 -1.280 -0.903
H -1.539 -2.851 0.204
H -1.361 -1.319 1.222
H -3.381 -0.874 -1.087

19
product, +42 kJ/mol relative to the reactant
C 0.996 -0.631 0.694
C 0.706 0.698 0.077
O -0.324 0.994 -0.596
O 1.579 1.602 0.288
C 1.344 2.949 -0.227
C 0.222 -1.785 0.133
C -0.539 -2.578 0.884
O -2.206 -0.546 -1.206
H 2.071 -0.785 0.592
H 0.803 -0.512 1.763
H -1.034 0.271 -0.757
H 0.424 3.335 0.201
H 2.205 3.516 0.099
H 1.279 2.906 -1.309
H 0.355 -1.998 -0.921
H -2.514 -1.267 -0.649
H -1.026 -3.443 0.458
H -0.667 -2.408 1.945
H -2.978 -0.159 -1.626

Changing bonds at start, saddle and product (Å; atoms numbered as listed): C6–H16 1.09, 1.17, 2.89; C7–O8 1.44, 2.34, 3.36; O8–H16 2.63, 2.12, 0.96